Isomers by computed energy, eV (electronic energies, gas phase; best shapes found; from a machine-learned potential, ±0.019 eV)

isomer,energy
C=CCS(=O)[O-],0.00
C=C/C=S(/[O-])O,1.16
C=C/C=S(\[O-])O,1.18
C=CCOS[O-],1.33
C=COS(=C)[O-],1.54